Loss of ethylene, calculated (electronic energies, gas phase; products apart; closed-shell steps only; ±0.6 kcal/mol)

(reaction energy; kcal/mol)
- C=C[C@](C)(O)[C@H](C)N → C=C.CC(=O)C(C)N: +15
- C=CC/C=C/O → C=C.C=CC=O: +15
- C=C(OCC)OCBr → C=C.CC(=O)OCBr: -11
- CCO/C=C(\[SiH3])CO → C=C.O=CC([SiH3])CO: +9
- CCO/C(C)=N/COC → C=C.COC/N=C(\C)O: +18
- C[SiH2]CCOC=S → C=C.C[SiH2]OC=S: 0
- CCC(=S)N(CC)SC → C=C.CCC(=S)NSC: +22
- CCSC(=O)S → C=C.O=C(S)S: +29
- CCN(O)[SiH2]N → C=C.N[SiH2]NO: +23
- CCCC(=O)C/C(=C/N)CS → C=C.C=C(O)C/C(=C/N)CS: +37